Calculated reaction path (gas phase, electronic energies; machine-learned potential, ±0.7 kcal/mol)

CC[C@H](OC)[C@](C)(F)CN → C=C(CN)C(CC)OC.F (loss of hydrogen fluoride)

Start (Å)
C -2.27 1.68 -0.38
C -1.59 0.32 -0.30
C -0.25 0.41 0.41
O 0.56 1.30 -0.35
C 1.53 2.00 0.41
C 0.47 -0.93 0.65
C -0.47 -2.06 1.02
F 1.31 -0.73 1.76
C 1.41 -1.32 -0.49
N 0.72 -1.37 -1.77
H -2.45 2.08 0.61
H -3.23 1.60 -0.89
H -1.65 2.38 -0.93
H -1.45 -0.11 -1.29
H -2.23 -0.37 0.25
H -0.41 0.84 1.41
H 1.99 2.72 -0.26
H 1.05 2.53 1.24
H 2.29 1.33 0.82
H -1.16 -1.75 1.80
H -1.03 -2.38 0.14
H 0.12 -2.89 1.39
H 1.80 -2.31 -0.25
H 2.25 -0.62 -0.47
H 0.65 -0.44 -2.14
H 1.26 -1.91 -2.43

Saddle point (Å), 57 kcal/mol above the start
C -2.30 1.79 -0.16
C -1.68 0.42 -0.34
C -0.30 0.34 0.34
O 0.54 1.26 -0.31
C 1.51 1.86 0.54
C 0.23 -1.06 0.28
C -0.38 -2.09 1.02
F 1.62 -0.88 1.81
C 1.28 -1.37 -0.76
N 0.60 -1.25 -2.05
H -2.44 2.02 0.89
H -3.27 1.84 -0.65
H -1.66 2.56 -0.59
H -1.56 0.17 -1.39
H -2.32 -0.35 0.10
H -0.41 0.60 1.40
H 2.10 2.53 -0.08
H 1.01 2.45 1.32
H 2.14 1.11 1.02
H -1.31 -1.88 1.52
H -0.23 -3.10 0.68
H 0.57 -1.77 1.76
H 1.62 -2.39 -0.62
H 2.12 -0.70 -0.63
H 0.65 -0.29 -2.37
H 1.06 -1.83 -2.74

Product (Å), 12 kcal/mol from the start
C -2.46 1.74 -0.45
C -1.81 0.37 -0.51
C -0.48 0.33 0.25
O 0.39 1.27 -0.34
C 1.41 1.70 0.54
C 0.11 -1.07 0.25
C -0.26 -1.96 1.18
F 2.27 -1.06 2.58
C 1.11 -1.41 -0.82
N 0.61 -1.06 -2.15
H -2.66 2.03 0.58
H -3.40 1.74 -0.99
H -1.81 2.49 -0.89
H -1.62 0.06 -1.54
H -2.46 -0.39 -0.07
H -0.68 0.63 1.29
H 2.04 2.40 -0.01
H 0.98 2.21 1.41
H 2.03 0.87 0.90
H -0.95 -1.70 1.97
H 0.09 -2.99 1.14
H 1.51 -1.27 2.10
H 1.29 -2.49 -0.79
H 2.06 -0.92 -0.58
H 0.67 -0.05 -2.26
H 1.22 -1.46 -2.85

Changing bonds at start, saddle and product (Å; atoms numbered as listed): C6-F8 1.42, 2.08, 3.18; C7-H22 1.09, 1.25, 2.11; F8-H22 2.49, 1.37, 0.93


FCC1=CC[C@H](F)[C@@]12CS2 → FCC1=C(CS)C(F)C=C1

Start (Å)
F -1.87 0.51 2.17
C -2.06 -0.09 0.92
C -0.86 0.11 0.08
C -0.78 0.85 -1.03
C 0.60 0.84 -1.62
C 1.29 -0.32 -0.90
F 1.17 -1.45 -1.70
C 0.47 -0.51 0.37
C 1.10 -0.38 1.71
S 0.62 -2.06 1.28
H -2.94 0.38 0.47
H -2.25 -1.14 1.11
H -1.60 1.43 -1.44
H 0.62 0.67 -2.70
H 1.12 1.78 -1.42
H 2.35 -0.18 -0.70
H 0.52 0.10 2.49
H 2.17 -0.21 1.74

Saddle point (Å), 49 kcal/mol above the start
F -2.27 0.89 1.86
C -1.70 -0.31 1.44
C -0.93 -0.11 0.19
C -0.93 -0.98 -0.91
C 0.23 -0.78 -1.69
C 0.58 0.67 -1.39
F 1.86 1.06 -1.65
C 0.19 0.71 0.06
C 1.19 1.00 1.09
S 1.98 -0.64 0.77
H -1.05 -0.65 2.25
H -2.50 -1.03 1.30
H -1.63 -1.79 -1.05
H 1.23 -1.09 -0.64
H 0.35 -1.20 -2.68
H -0.09 1.31 -1.96
H 0.81 1.07 2.10
H 1.88 1.81 0.85

Product (Å), 6 kcal/mol from the start
F -2.88 0.02 1.43
C -1.61 -0.56 1.44
C -0.90 -0.24 0.18
C -1.45 -0.57 -1.15
C -0.58 -0.21 -2.10
C 0.58 0.49 -1.44
F 1.82 -0.02 -1.81
C 0.30 0.34 0.03
C 1.27 0.79 1.07
S 2.45 -0.51 1.56
H -1.07 -0.18 2.31
H -1.74 -1.63 1.55
H -2.42 -1.03 -1.31
H 2.92 -0.74 0.33
H -0.68 -0.31 -3.17
H 0.58 1.55 -1.71
H 0.76 1.06 1.99
H 1.82 1.67 0.73

Bond lengths, start to saddle to product (Å; atoms in order): C5-H14 1.09, 1.48, 4.30; C8-S10 1.81, 2.36, 2.77; S10-H14 4.82, 1.66, 1.34


N#CN(N)CCCl → C=CCl.N=C=NN

Start (Å)
N 2.01 0.50 1.80
C 0.94 0.40 1.34
N -0.29 0.33 0.82
N -1.11 -0.75 1.25
C -0.44 0.70 -0.58
C 0.53 0.00 -1.52
Cl 0.33 -1.77 -1.46
H -0.60 -1.62 1.18
H -1.34 -0.59 2.22
H -0.27 1.78 -0.67
H -1.47 0.48 -0.84
H 0.35 0.32 -2.54
H 1.56 0.21 -1.25

Saddle point (Å), 59 kcal/mol above the start
N 1.98 0.17 0.70
C 0.89 0.32 1.16
N -0.37 0.57 1.11
N -1.28 -0.40 1.60
C -0.50 0.48 -1.01
C 0.66 -0.07 -1.55
Cl 0.66 -1.80 -1.88
H -0.80 -1.21 1.97
H -1.81 0.04 2.34
H -0.64 1.54 -1.09
H -1.37 -0.13 -0.82
H 1.23 0.49 -2.27
H 1.56 0.00 -0.50

Product (Å), 24 kcal/mol from the start
N 2.09 -0.39 1.13
C 0.96 0.01 1.39
N -0.08 0.49 1.83
N -1.28 -0.28 1.84
C -0.68 0.60 -1.50
C 0.30 0.12 -2.27
Cl 0.93 -1.48 -2.08
H -1.09 -1.20 2.21
H -1.89 0.19 2.49
H -1.02 1.61 -1.67
H -1.14 0.02 -0.72
H 0.78 0.68 -3.05
H 2.33 -0.37 0.14

Bond lengths, start to saddle to product (Å; atoms in order): N3-C5 1.46, 2.12, 3.39; C6-H13 1.09, 1.39, 3.19; N1-H13 3.09, 1.28, 1.01